Isomers by computed energy, kJ/mol (electronic energies, gas phase; best shapes found; machine-learned potential)

isomer,energy
CCN(P)CC(=O)SN,0
CCN(P)CC(=S)ON,159 ± 3
CCN1CC(S)(ON)P1,187 ± 3

isomer,energy
CC(C)=C=CC=N,0
CC(C)C#CC=N,18 ± 2
CC(C)=C=C=CN,48 ± 2

isomer,energy
CC/C=C1\CCO1,0
OC/C=C/C1CC1,10 ± 1
C1CC(C2CC2)O1,42 ± 1

isomer,energy
COC(CNC(C)=O)[SiH2]O,0
COC(O)([SiH3])CNC(C)=O,144 ± 3
CO[C@@]1([SiH3])CN[C@](C)(O)O1,192 ± 3
COC(O)([SiH3])C/N=C(\C)O,197 ± 3
C=C(O)NCC(O)([SiH3])OC,249 ± 3

isomer,energy
N=C/C(O)=C/CCl,0
C=CC(O)(Cl)C=N,36 ± 2
C[C@@H]1N=C[C@@]1(O)Cl,73 ± 2
C=C[C@@]1(Cl)N[C@H]1O,107 ± 2

isomer,energy
Cl[C@@]12CC[C@H]3[C@@H](OC1)[C@H]32,0
ClC12C=C(CC1)COC2,147 ± 3
Cl[C@@]12COC[C@]3(C[C@H]13)C2,150 ± 3